Computed reactions, easiest found (gas phase, electronic energies; reactants and products apart; closed-shell steps only; machine-learned potential)

From C/N=C/C#CC(C)(N)O
* C/N=C/C#CC(C)=O.N, barrier 170 ± 3 kJ/mol, ΔE +29 ± 3 kJ/mol  (loss of ammonia)
* CNC=C=C1OC1(C)N, barrier 189 ± 3 kJ/mol, ΔE +70 ± 3 kJ/mol
* C/N=C/C#CC(C)=N.O, barrier 223 ± 3 kJ/mol, ΔE +36 ± 3 kJ/mol  (loss of water)
* CNC=C=C1NC1(C)O, barrier 252 ± 3 kJ/mol, ΔE +92 ± 3 kJ/mol
* C/N=C/C=C1/OC1(C)N, barrier 319 ± 3 kJ/mol, ΔE -22 ± 3 kJ/mol

* * *

From CC1=C([C@H](Cl)C#C[C@H](S)Cl)C1
* C=C1C/C1=C\C#CC(S)Cl.Cl, barrier 164 ± 3 kJ/mol, ΔE +38 ± 3 kJ/mol  (loss of hydrogen chloride)
* CC1=C(C(Cl)C#CC=S)C1.Cl, barrier 165 ± 3 kJ/mol, ΔE +47 ± 3 kJ/mol  (loss of hydrogen chloride)
* C[C@@H]1C[C@@]12C(=C=C(S)Cl)[C@H]2Cl, barrier 197 ± 3 kJ/mol, ΔE -20 ± 3 kJ/mol
* CC1=C(C=C=C=C(S)Cl)C1.Cl, barrier 212 ± 3 kJ/mol, ΔE +58 ± 3 kJ/mol  (loss of hydrogen chloride)
* CC1=C(C(Cl)=C=C=CS)C1.Cl, barrier 222 ± 3 kJ/mol, ΔE +46 ± 3 kJ/mol  (loss of hydrogen chloride)

* * *

From C[C@H]1C[C@@H](CN)NS1
* C=CC.NC/C=[NH+]\[S-], barrier 209 ± 3 kJ/mol, ΔE +169 ± 2 kJ/mol  (retro-[3+2] cycloaddition)
* CC(C)S/N=C/CN, barrier 418 ± 2 kJ/mol, ΔE +42 ± 2 kJ/mol

* * *

From C=C(F)C(F)(F)F
* C#CC(F)(F)F.F, barrier 347 ± 2 kJ/mol, ΔE +125 ± 2 kJ/mol  (loss of hydrogen fluoride)
* FCC(F)=C(F)F, barrier 349 ± 2 kJ/mol, ΔE +92 ± 2 kJ/mol  ([1,3] shift of a group)
* FC1(F)CC1(F)F, barrier 363 ± 2 kJ/mol, ΔE +110 ± 2 kJ/mol
* F/C=C\C(F)(F)F, barrier 529 ± 2 kJ/mol, ΔE +3 ± 2 kJ/mol

* * *

From ClC1CC2(Cl)CN1C2
* CC1(Cl)CN=C(Cl)C1, barrier 230 ± 9 kJ/mol, ΔE -123 ± 2 kJ/mol
* C[C@]1(Cl)C=N[C@@H](Cl)C1, barrier 251 ± 9 kJ/mol, ΔE -108 ± 2 kJ/mol
* ClC[C@]12C[C@H](Cl)N1C2, barrier 252 ± 2 kJ/mol, ΔE +50 ± 2 kJ/mol
* Cl.Cl[C@]12C[C@@H]3[C@H]1N3C2, barrier 296 ± 2 kJ/mol, ΔE +163 ± 2 kJ/mol  (loss of hydrogen chloride)

* * *

From C1[C@@H]2C[C@H]1[SiH2]2.C[C@H]1O[C@@H]1N
* C[C@H]1[C@@H]2C[C@@H](C2)[SiH2]O[C@@H]1N, barrier 178 ± 3 kJ/mol, ΔE -378 ± 3 kJ/mol

* * *

From BC1N/C1=N\O.C=C=C1OS1
* B[C@H]1N[C@]1([N-]O)C(=C)C1=[S+]O1, barrier 80 ± 3 kJ/mol, ΔE -17 ± 9 kJ/mol  (addition)

* * *

From COC1(C)COCCC1=O
* C=O.CC1=C(O)CCOC1, barrier 237 ± 2 kJ/mol, ΔE +80 ± 2 kJ/mol  (loss of formaldehyde)
* C=CC(=O)C(C)(CO)OC, barrier 287 ± 2 kJ/mol, ΔE +47 ± 2 kJ/mol
* C=C1COCCC1=O.CO, barrier 303 ± 2 kJ/mol, ΔE +76 ± 2 kJ/mol  (loss of methanol)
* COC1(C)COCC=C1O, barrier 303 ± 2 kJ/mol, ΔE +34 ± 2 kJ/mol  ([1,3] hydrogen shift)
* C=COCC(C)(C=O)OC, barrier 317 ± 2 kJ/mol, ΔE +98 ± 2 kJ/mol
* CO/C(C)=C\OCCC=O, barrier 326 ± 2 kJ/mol, ΔE +94 ± 2 kJ/mol
* COC1(C)C[OH+][CH-]CC1=O, barrier 399 ± 2 kJ/mol, ΔE +335 ± 2 kJ/mol  ([1,2] hydrogen shift)